Computed activation energies (electronic energies, gas phase; relative to separate molecules; closed-shell steps only; machine-learned potential)

From C=NC1=CC1C.CC(N)C#CBr

| product | barrier (kcal/mol) | kind |
|---|---|---|
| C[C@H](N)C1=C(Br)[C@H]2C(=NC1)[C@H]2C | 21.5 ± 0.9 | [4+2] cycloaddition |
| C=N[C@]1([C@@](C)(N)C#CBr)C[C@@H]1C | 31.7 ± 2.2 | addition |
| C[C@H]1C/C1=N\CC[C@H](N)C#CBr | 54.0 ± 0.8 | addition |

From CCN1ON=C1C

| product | barrier (kcal/mol) | kind |
|---|---|---|
| CC/N=C(\C)N=O | 24.9 ± 2.1 | ring opening |
| C=C.CC1=NON1 | 54.7 ± 0.5 | loss of ethylene |

From CNC([S-])=C=[OH+].OC1([SiH3])CN1

| product | barrier (kcal/mol) | kind |
|---|---|---|
| C/N=C(\S)C=O.OC1([SiH3])CN1 | -0.6 ± 0.8 |  |

From B/C=C1/CC1C.CC(P)=S

| product | barrier (kcal/mol) | kind |
|---|---|---|
| C[C@H]1C/C1=C/BS[C@H](C)P | 2.2 ± 0.7 | addition |
| BC[C@]1(SC(=C)P)C[C@@H]1C | 14.7 ± 0.7 | addition |

From CC(=O)CCC(N)OC(F)(F)F

| product | barrier (kcal/mol) | kind |
|---|---|---|
| C=C(O)CCC(N)OC(F)(F)F | 71.0 ± 0.9 | [1,3] hydrogen shift |
| C.O=C1CCC(OC(F)(F)F)N1 | 78.9 ± 0.8 | loss of methane |
| C.NC(CC=C=O)OC(F)(F)F | 92.5 ± 0.8 | loss of methane |
| CC(=O)CCC(N)=O.FC(F)F | 114.6 ± 0.8 |  |
| CCC(C)=O.N=COC(F)(F)F | 114.9 ± 0.9 |  |

From COc1ccc(CCN)cc1

| product | barrier (kcal/mol) | kind |
|---|---|---|
| C=C1C=CC(OC)=CC1.C=N | 68.5 ± 0.8 |  |